Calculated barriers (electronic energies, gas phase; relative to separate molecules; closed-shell steps only)

# C#CCN=C=O.C=CC(=C)OC
→ COC1=CCC=C(CN=C=O)C1: activation energy 1.19 ± 0.04 eV  ([4+2] cycloaddition)
→ C#C/C=N/C(=O)CC(C=C)OC: activation energy 1.63 ± 0.04 eV  (addition)
→ C#C/C=N/C(=O)C(C)C(=C)OC: activation energy 1.63 ± 0.04 eV  (addition)
→ C=CC(C)(C=C=CN=C=O)OC: activation energy 1.87 ± 0.04 eV  (addition)
# CC1(C)C=C1S.O=C(Cl)/N=N\Br
→ CC1(C)[C@H](/N=N\C(=O)Cl)[C@]1(S)Br: activation energy 0.67 ± 0.04 eV
→ CC1(C)C=C1SN(Br)/N=C(\O)Cl: activation energy 1.05 ± 0.04 eV  (addition)
→ CC1(C)[C@H]2OC(Cl)=NN(Br)[C@]21S: activation energy 1.20 ± 0.04 eV  ([4+2] cycloaddition)
→ CC1(C)C=C1SC(=O)/N=N\Br.Cl: activation energy 1.37 ± 0.04 eV
# CC(C)/C=C\[SiH2]N
→ C=CC(C)C.N=[SiH2]: activation energy 3.21 ± 0.02 eV
→ C=CC(C)C[SiH2]N: activation energy 3.48 ± 0.02 eV
→ C.C/C=C/C=[SiH]\N: activation energy 3.54 ± 0.09 eV  (loss of methane)
→ C[C@H]1C[C@@H]1C[SiH2]N: activation energy 3.57 ± 0.09 eV
→ CC(C)CC1N[SiH2]1: activation energy 3.65 ± 0.02 eV
# C1=CCC=C1.CC(=O)NCN=C=O
→ CC(=O)NCN1C(=O)[C@H]2C=C[C@@H]1C2: activation energy 1.36 ± 0.04 eV  ([4+2] cycloaddition)
→ CC(=O)N/C=N/C(=O)C1CC=CC1: activation energy 1.40 ± 0.04 eV  (addition)
→ CC(=O)N/C=N\C(=O)C1C=CCC1: activation energy 1.56 ± 0.04 eV  (addition)
→ CC(=O)NCNC(=O)C1C=CC=C1: activation energy 1.58 ± 0.04 eV  (addition)
# O[C@](F)(Cl)[C@H](F)PS
→ Cl.O=C(F)C(F)PS: activation energy 1.49 ± 0.02 eV  (loss of hydrogen chloride)
→ F.O=C(Cl)C(F)PS: activation energy 1.88 ± 0.02 eV  (loss of hydrogen fluoride)
→ Cl.O/C(F)=C(\F)PS: activation energy 2.18 ± 0.02 eV  (loss of hydrogen chloride)
→ FPS.O/C(Cl)=C\F: activation energy 2.27 ± 0.02 eV
→ F.OC(F)(Cl)/C=P/S: activation energy 2.49 ± 0.02 eV  (loss of hydrogen fluoride)
→ F.OC(F)(Cl)/C=P\S: activation energy 2.64 ± 0.02 eV  (loss of hydrogen fluoride)
→ F.O/C(Cl)=C(/F)PS: activation energy 2.73 ± 0.02 eV  (loss of hydrogen fluoride)
# C=P.O=C=NCc1ccc(F)cc1
→ CPC1C=C(F)C=C/C1=C\N=C=O: activation energy 1.12 ± 0.04 eV  (addition)
→ C=PN(C=O)Cc1ccc(F)cc1: activation energy 1.63 ± 0.04 eV  (addition)
→ C=PC(=O)NCc1ccc(F)cc1: activation energy 2.37 ± 0.04 eV  (addition)
→ C=P/C(O)=N\Cc1ccc(F)cc1: activation energy 2.74 ± 0.04 eV  (addition)